Calculated reactions, lowest barriers found (gas phase, electronic energies; reactants and products apart; closed-shell steps only)

Reactant: C=C1COC(C)(C)O1
Product: C=C(O)COC(=C)C
Reaction energy: +14.8 ± 0.3 kcal/mol
Barrier: 55.9 ± 0.3 kcal/mol

Reactant: C=C1COC(C)(C)O1
Product: C=C(C)OCC(C)=O
Reaction energy: +4.1 ± 0.3 kcal/mol
Barrier: 58.0 ± 0.4 kcal/mol

Reactant: C=C1COC(C)(C)O1
Product: CC(C)=O.O=C1CC1
Reaction energy: +32.7 ± 0.3 kcal/mol
Barrier: 58.6 ± 0.3 kcal/mol

Reactant: C=C1COC(C)(C)O1
Product: C=C(C)OC(=C)CO
Reaction energy: +19.7 ± 0.3 kcal/mol
Barrier: 69.3 ± 0.3 kcal/mol

Reactant: C=C1COC(C)(C)O1
Product: C#CCOC(C)(C)O
Reaction energy: +29.6 ± 0.3 kcal/mol
Barrier: 88.8 ± 0.3 kcal/mol


Reactant: CN(C=O)C[SiH3]
Product: CN1CO[SiH2]C1
Reaction energy: -14.6 ± 0.4 kcal/mol
Barrier: 50.1 ± 0.5 kcal/mol

Reactant: CN(C=O)C[SiH3]
Product: C/N=C/OC[SiH3]
Reaction energy: +19.6 ± 0.4 kcal/mol
Barrier: 70.2 ± 0.5 kcal/mol

Reactant: CN(C=O)C[SiH3]
Product: CO/C=N/C[SiH3]
Reaction energy: +18.8 ± 0.4 kcal/mol
Barrier: 75.4 ± 0.5 kcal/mol

Reactant: CN(C=O)C[SiH3]
Product: C/N=C/O.C=[SiH2]
Reaction energy: +48.6 ± 0.4 kcal/mol
Barrier: 76.1 ± 0.4 kcal/mol

Reactant: CN(C=O)C[SiH3]
Product: C[SiH2]N(C)C=O
Reaction energy: -28.5 ± 0.4 kcal/mol
Barrier: 78.3 ± 0.5 kcal/mol

Reactant: CN(C=O)C[SiH3]
Product: CN1C[SiH2]C1=O.[H][H]
Reaction energy: +29.0 ± 0.4 kcal/mol
Barrier: 80.6 ± 0.4 kcal/mol

Reactant: CN(C=O)C[SiH3]
Product: CN=C=O.C[SiH3]
Reaction energy: +6.0 ± 0.4 kcal/mol
Barrier: 87.7 ± 0.5 kcal/mol

Reactant: CN(C=O)C[SiH3]
Product: C/N=C/[SiH3].[C-]#[O+].[H][H]
Reaction energy: +48.8 ± 0.4 kcal/mol
Barrier: 88.2 ± 0.4 kcal/mol

Reactant: CN(C=O)C[SiH3]
Product: O=CN1C[SiH2]C1.[H][H]
Reaction energy: +33.2 ± 0.4 kcal/mol
Barrier: 89.4 ± 0.4 kcal/mol

Reactant: CN(C=O)C[SiH3]
Product: C=NC[SiH3].C=O
Reaction energy: +43.5 ± 0.4 kcal/mol
Barrier: 93.1 ± 0.4 kcal/mol

Reactant: CN(C=O)C[SiH3]
Product: C/N=C\[SiH3].C=O
Reaction energy: +45.8 ± 0.4 kcal/mol
Barrier: 93.3 ± 0.5 kcal/mol


Reactant: C=CCC(=C)C.O=CC(O)CF
Product: C=CCC(=C)C[C@H](O)[C@H](O)CF
Reaction energy: -15.2 ± 0.8 kcal/mol
Barrier: 28.2 ± 0.8 kcal/mol


Reactant: C=C/C(Br)=C(/C)N
Product: C/C=C(/Br)C(C)=N
Reaction energy: -0.8 ± 0.5 kcal/mol
Barrier: 29.8 ± 0.5 kcal/mol

Reactant: C=C/C(Br)=C(/C)N
Product: C[C-]1[NH2+]CC=C1Br
Reaction energy: +43.4 ± 0.5 kcal/mol
Barrier: 53.3 ± 0.5 kcal/mol

Reactant: C=C/C(Br)=C(/C)N
Product: C=C[C@]1(Br)C[C@@H]1N
Reaction energy: +15.7 ± 0.5 kcal/mol
Barrier: 78.2 ± 2.1 kcal/mol